Lowest calculated barriers found (gas phase, electronic energies; products apart; closed-shell steps only)

Start: C#CN(C)C(C)OCN
→ C=C=NC.C=N.CC=O: barrier 45.4 ± 0.6 kcal/mol; reaction energy 17.7 ± 0.6 kcal/mol
→ C=C=NC.C=COCN: barrier 51.7 ± 0.6 kcal/mol; reaction energy 8.2 ± 0.6 kcal/mol
→ C#CN(C)C(C)O.C=N: barrier 57.7 ± 0.6 kcal/mol; reaction energy 18.1 ± 0.6 kcal/mol
→ CC1OCNC[C]N1C: barrier 60.2 ± 0.7 kcal/mol; reaction energy 7.2 ± 0.6 kcal/mol

Start: CC1ONCCC1=S
→ C=NOC(C)C(=C)S: barrier 42.6 ± 0.6 kcal/mol; reaction energy 11.3 ± 0.6 kcal/mol
→ CC1ONCC=C1S: barrier 60.2 ± 0.6 kcal/mol; reaction energy 2.4 ± 0.6 kcal/mol  ([1,3] hydrogen shift)
→ CC1=C(S)CCNO1: barrier 64.8 ± 0.6 kcal/mol; reaction energy -1.2 ± 0.6 kcal/mol  ([1,3] hydrogen shift)
→ C=CC(=S)CCNO: barrier 71.3 ± 0.6 kcal/mol; reaction energy 12.5 ± 0.6 kcal/mol
→ C[C@@H]1O[C@@H](N)CC1=S: barrier 75.7 ± 0.6 kcal/mol; reaction energy -38.0 ± 0.6 kcal/mol

Start: CCON(C)SC
→ CCO/S(C)=N/C: barrier 37.9 ± 0.5 kcal/mol; reaction energy -6.3 ± 0.5 kcal/mol  ([1,2] shift of a group)
→ C=C.CSN(C)O: barrier 67.8 ± 0.5 kcal/mol; reaction energy 20.7 ± 0.5 kcal/mol  (loss of ethylene)

Start: O=C=N[C@@]1(O)NN[C@H]1C=O
→ N#CO.O=CC1NNC1=O: barrier 30.1 ± 0.7 kcal/mol; reaction energy 22.2 ± 0.7 kcal/mol
→ O=C=N/C(O)=N/N/C=C\O: barrier 32.5 ± 0.7 kcal/mol; reaction energy -11.9 ± 0.7 kcal/mol
→ NNC(C=O)C(=O)N=C=O: barrier 37.6 ± 0.7 kcal/mol; reaction energy -15.5 ± 0.7 kcal/mol

Start: C/C(P)=C(\C)C1CNSC1
→ CNSC/C=C(\C)C(C)=P: barrier 60.0 ± 0.7 kcal/mol; reaction energy 13.9 ± 0.7 kcal/mol
→ C=C(CNS)/C(C)=C(/C)P: barrier 80.7 ± 0.7 kcal/mol; reaction energy 18.7 ± 0.7 kcal/mol
→ C[C@@H](P)[C@]1(C)[C@H]2CSN1C2: barrier 88.9 ± 0.8 kcal/mol; reaction energy 18.3 ± 0.7 kcal/mol
→ C=NSCC/C(C)=C(/C)P: barrier 99.6 ± 0.7 kcal/mol; reaction energy 12.2 ± 0.7 kcal/mol
→ C.CC(=C=P)C1CNSC1: barrier 102.4 ± 2.1 kcal/mol; reaction energy 25.4 ± 0.7 kcal/mol  (loss of methane)

Start: OCC1(O)CCO1
→ O=C(CO)CCO: barrier 41.7 ± 0.3 kcal/mol; reaction energy -14.2 ± 0.3 kcal/mol
→ C=C(O)CO.C=O: barrier 45.7 ± 0.3 kcal/mol; reaction energy 18.8 ± 0.3 kcal/mol  (retro-[2+2] cycloaddition)
→ O.OCC1=CCO1: barrier 63.8 ± 0.3 kcal/mol; reaction energy 29.2 ± 0.3 kcal/mol  (loss of water)
→ C=C.O=C(O)CO: barrier 75.7 ± 0.3 kcal/mol; reaction energy -5.9 ± 0.3 kcal/mol  (retro-[2+2] cycloaddition)

Start: CCC1(N)CCNO1
→ CCC(=N)CCNO: barrier 52.4 ± 0.6 kcal/mol; reaction energy 9.7 ± 0.6 kcal/mol
→ C/C=C(\N)CCNO: barrier 55.7 ± 0.6 kcal/mol; reaction energy 11.3 ± 0.6 kcal/mol
→ CCC1=CCNO1.N: barrier 71.8 ± 0.6 kcal/mol; reaction energy 19.0 ± 0.6 kcal/mol  (loss of ammonia)
→ C[CH-]C1([NH3+])CCNO1: barrier 80.1 ± 0.6 kcal/mol; reaction energy 79.6 ± 0.6 kcal/mol  ([1,3] hydrogen shift)
→ CCNOC(=N)CC: barrier 96.6 ± 0.6 kcal/mol; reaction energy 4.5 ± 0.6 kcal/mol

Start: NCOC1CCSCC1
→ CN.O=C1CCSCC1: barrier 72.1 ± 0.6 kcal/mol; reaction energy 7.3 ± 0.6 kcal/mol  (loss of methylamine)
→ C1=CCSCC1.NCO: barrier 72.7 ± 0.6 kcal/mol; reaction energy 18.0 ± 0.6 kcal/mol
→ C=O.NC1CCSCC1: barrier 75.5 ± 0.6 kcal/mol; reaction energy 16.0 ± 0.6 kcal/mol  (loss of formaldehyde)
→ C=CC(CCS)OCN: barrier 78.6 ± 2.1 kcal/mol; reaction energy 21.7 ± 0.6 kcal/mol

Start: CC(=S)/C(C)=C(\F)CCl
→ C=C(F)C(=C)C(C)=S.Cl: barrier 49.6 ± 0.6 kcal/mol; reaction energy 18.0 ± 0.6 kcal/mol  (loss of hydrogen chloride)
→ C=C(F)C(C)(Cl)C(C)=S: barrier 52.0 ± 2.1 kcal/mol; reaction energy 2.2 ± 0.6 kcal/mol  ([1,3] shift of a group)
→ C=C(F)/C(C)=C(/C)SCl: barrier 52.5 ± 2.1 kcal/mol; reaction energy 7.6 ± 0.6 kcal/mol  ([1,5] shift of a group)
→ C/C(=C1/CS1)C(F)CCl: barrier 63.7 ± 2.1 kcal/mol; reaction energy 7.8 ± 0.6 kcal/mol
→ CC(=S)C(C)=C=CCl.F: barrier 76.5 ± 0.6 kcal/mol; reaction energy 22.4 ± 0.6 kcal/mol  (loss of hydrogen fluoride)

Start: CNOC(O)(OC)C(C)=O
→ CNO.COC(=O)C(C)=O: barrier 45.8 ± 0.7 kcal/mol; reaction energy 6.7 ± 0.7 kcal/mol
→ CNOC(=O)C(C)=O.CO: barrier 47.0 ± 0.7 kcal/mol; reaction energy 9.4 ± 0.7 kcal/mol  (loss of methanol)
→ CN=O.CO/C(O)=C(\C)O: barrier 48.1 ± 0.7 kcal/mol; reaction energy 42.0 ± 0.7 kcal/mol
→ C=N.COC(O)(O)C(C)=O: barrier 59.3 ± 0.7 kcal/mol; reaction energy -18.1 ± 0.7 kcal/mol
→ C=O.CNO/C(O)=C(\C)O: barrier 64.4 ± 0.7 kcal/mol; reaction energy 32.9 ± 0.7 kcal/mol  (loss of formaldehyde)

Start: C/C=C(/N)C1CO1
→ CC/C(N)=C\C=O: barrier 55.6 ± 2.1 kcal/mol; reaction energy -28.1 ± 0.5 kcal/mol
→ C/C=C(/N)CC=O: barrier 56.2 ± 2.1 kcal/mol; reaction energy -20.9 ± 0.5 kcal/mol
→ CC1COC=C1N: barrier 63.4 ± 0.5 kcal/mol; reaction energy -17.5 ± 0.5 kcal/mol  ([1,3] shift of a group)
→ C/C=C(/N)C(C)=O: barrier 64.3 ± 2.1 kcal/mol; reaction energy -27.0 ± 0.5 kcal/mol
→ CCC(=N)C1CO1: barrier 68.2 ± 0.5 kcal/mol; reaction energy -1.4 ± 0.5 kcal/mol  ([1,3] hydrogen shift)

Start: CB1CN([SiH3])C(Cl)(C(=N)[SiH3])O1
→ CB1CN2[SiH2]NC([SiH3])=C2O1.Cl: barrier 24.2 ± 0.8 kcal/mol; reaction energy -16.8 ± 0.8 kcal/mol  (loss of hydrogen chloride)
→ C[B-]1=CN([SiH3])C(Cl)(C(=[NH2+])[SiH3])O1: barrier 53.6 ± 0.8 kcal/mol; reaction energy 41.5 ± 2.4 kcal/mol  ([1,5] hydrogen shift)
→ CB1CN([SiH3])C(Cl)(C(N)=[SiH2])O1: barrier 86.3 ± 0.8 kcal/mol; reaction energy 19.5 ± 0.8 kcal/mol  ([1,3] hydrogen shift)